O=CCC(=O)Cl with 10 partners: lowest calculated barriers found (gas phase, electronic energies; reactants and products apart; machine-learned potential, ±3 kJ/mol)

- hydroxyborane → O=C(Cl)CCOBO (barrier 57 kJ/mol, reaction energy -240 kJ/mol)
- hydrazine → Cl.NNC(=O)CC=O (barrier 15 kJ/mol, reaction energy -79 kJ/mol)
- formonitrile oxide → O=CCC1(Cl)OC=NO1 (barrier 86 kJ/mol, reaction energy -125 kJ/mol)
- phenol → O=CC[C@@](O)(Cl)[C@@H]1C=CC=CC1=O (barrier 123 kJ/mol, reaction energy 25 kJ/mol)
- phosphaethene → CPO/C=C\C(=O)Cl (barrier 93 kJ/mol, reaction energy -129 kJ/mol)
- furan → O=C(Cl)/C=C/OC1CC=CO1 (barrier 154 kJ/mol, reaction energy -13 kJ/mol)
- formic acid → O=COC(O)CC(=O)Cl (barrier 38 kJ/mol, reaction energy -52 kJ/mol)
- dimethylamine → CN(C)C(O)CC(=O)Cl (barrier 71 kJ/mol, reaction energy -75 kJ/mol)
- methyl vinyl ether → COC(C)O/C=C/C(=O)Cl (barrier 100 kJ/mol, reaction energy -85 kJ/mol)
- vinyl alcohol → O=CCC(O)CC(=O)Cl (barrier 63 kJ/mol, reaction energy -112 kJ/mol)